Loss of hydrogen sulfide, calculated barrier and reaction energy (gas phase, no zero-point energy; products apart; closed-shell steps only; from a machine-learned potential)

(barrier, reaction energy; kcal/mol)
- FCC(S)=C=CC1CSC1 → FCC#CC=C1CSC1.S: 63.4 ± 0.7, 19.9 ± 0.7
- CC[C@]1(S)N[C@@H]1N → C/C=C1/NC1N.S: 69.0 ± 0.5, 30.4 ± 0.5
- N=C=NCS → C=NC#N.S: 44.4 ± 0.4, 16.6 ± 0.3
- C[SiH2]OC(C)(C)S → C=C(C)O[SiH2]C.S: 56.4 ± 0.5, 19.3 ± 0.5
- CC(C)C(O)C(C)(C)S → CC(C)=C(O)C(C)C.S: 68.2 ± 0.6, 16.3 ± 0.6
- C/C(O)=C(/O)CCS → C=C/C(O)=C(\C)O.S: 74.2 ± 0.6, 17.6 ± 0.6